Computed reactions and their energies (gas phase, no zero-point energy; reactants and products apart; closed-shell steps only; machine-learned potential, ±0.7 kcal/mol)

**NN1C2=CNC1SCC2**

| product | reaction energy (kcal/mol) |
|---|---|
| [NH3+]N1C2=C[N-]C1SCC2 | 35 |
| N[N-]C1=C[NH+]=CSCC1 | -9 |


**C/[N+]([O-])=C\c1ccccc1**

| product | reaction energy (kcal/mol) |
|---|---|
| CN(O)[C]c1ccccc1 | 26 |
| C=[N+](O)[CH-]c1ccccc1 | 29 |
| CO/N=C/c1ccccc1 | -6 |
| CN1O[C@@H]2C=CC=C3[C@@H]2[C@H]31 | 66 |


**CC(=O)NCO[SiH2]C1CCC1**

| product | reaction energy (kcal/mol) |
|---|---|
| C/C(O)=N\CO[SiH2]C1CCC1 | 13 |
| C=NC(C)=O.O[SiH2]C1CCC1 | 24 |
| C=C(O)NCO[SiH2]C1CCC1 | 25 |
| C=C=O.NCO[SiH2]C1CCC1 | 40 |
| C.O=C=NCO[SiH2]C1CCC1 | 18 |


**CCO[SiH2]CO**

| product | reaction energy (kcal/mol) |
|---|---|
| CCO[SiH]1CO1.[H][H] | 20 |
| CCO[SiH](C)O | -56 |
| C=C.OC[SiH2]O | 16 |
| CC=O.OC[SiH3] | 44 |
| C=[SiH]OCC.O | 25 |
| CCOC[SiH2]O | -4 |


**N=C1OOS1.NC/C=C/NO**

| product | reaction energy (kcal/mol) |
|---|---|
| N=C(O)S(=O)C(/C=[NH+]\[O-])CN | -91 |


**C[C@@]12N=C[C@@H](O1)[C@H]2N**

| product | reaction energy (kcal/mol) |
|---|---|
| CC(=C\N)/N=C\C=O | -14 |
| CC#[N+][CH-]C(O)C=N | 18 |